Computed reactions, easiest found (electronic energies, gas phase; relative to separate molecules; products in contact; from a machine-learned potential, ±9 kJ/mol)

C=CSCBr.N=CCOON

| product | reaction energy (kJ/mol) | barrier (kJ/mol) | kind |
|---|---|---|---|
| C/C=[S+]/CBr.N=CC=O.N[O-] | -64 | 89 |  |